[1,5] hydrogen shift, calculated (gas phase, electronic energies; closed-shell steps only)

barrier, reaction energy in kJ/mol
CN(C)/C(N=O)=N/CCl>>CN(C)C(=N/O)/N=C/Cl  82 ± 9  -81 ± 9
C#C/N=C(\O)C#CCC>>C=C=NC(=O)C#CCC  108 ± 3  -50 ± 3
CS/C(C)=C(C)/N=C\O>>CSC(C)/C(C)=N\C=O  117 ± 3  -12 ± 3
C/C=C(/O)C(C)=N>>C=C/C(O)=C(/C)N  204 ± 2  30 ± 2
CSC(=S)C(=O)F>>C=[S+]/C([S-])=C(\O)F  263 ± 9  259 ± 9